Computed reactions, easiest found (gas phase, no zero-point energy; products apart; closed-shell steps only; from a machine-learned potential)

Start: CC1=NNC[C@@](C)(F)[C@H]1C
→ C=C1CNN=C(C)C1C.F: activation energy 259 ± 3 kJ/mol, ΔE = 79 ± 3 kJ/mol  (loss of hydrogen fluoride)
→ C/C(N=N)=C(\C)C(C)(C)F: activation energy 499 ± 9 kJ/mol, ΔE = 88 ± 3 kJ/mol
→ C=C=NNCC(C)(F)CC: activation energy 507 ± 3 kJ/mol, ΔE = 155 ± 3 kJ/mol